Easiest reactions found, calculated (gas phase, no zero-point energy; reactants and products apart; closed-shell steps only)

From O=C1COCC(F)(F)C1=O
1. O=C1COCC1(F)F.[C-]#[O+]; reaction energy -1.7 ± 0.7 kcal/mol, Ea = 51.6 ± 0.7 kcal/mol
2. O=C1C(O)=COCC1(F)F; reaction energy -7.9 ± 0.7 kcal/mol, Ea = 69.8 ± 0.7 kcal/mol
3. C=C(O)C(=O)C(F)(F)C=O; reaction energy +5.5 ± 0.7 kcal/mol, Ea = 73.7 ± 0.7 kcal/mol
4. F.O=C1COC=C(F)C1=O; reaction energy +10.8 ± 0.7 kcal/mol, Ea = 74.1 ± 0.7 kcal/mol

From CNC(C=O)CC=O
1. CN[C@H]1C=CO[C@H]1O; reaction energy +0.1 ± 0.6 kcal/mol, Ea = 45.3 ± 0.6 kcal/mol
2. CNC1=COC(O)C1; reaction energy -0.6 ± 0.6 kcal/mol, Ea = 45.7 ± 0.6 kcal/mol
3. CN1[C@@H](C=O)C[C@H]1O; reaction energy +7.6 ± 0.6 kcal/mol, Ea = 48.7 ± 0.6 kcal/mol
4. C=N.O=CC/C=C/O; reaction energy +25.1 ± 0.6 kcal/mol, Ea = 59.0 ± 0.6 kcal/mol
5. C=C(C=O)NC.C=O; reaction energy +19.1 ± 0.6 kcal/mol, Ea = 59.5 ± 0.6 kcal/mol
6. CNC(C=O)/C=C/O; reaction energy +9.2 ± 0.6 kcal/mol, Ea = 70.5 ± 0.6 kcal/mol

From C[C@H]1CN(C)[C@@H](C)N=N1
1. C/C=N/N=C/C.C=NC; reaction energy +20.5 ± 0.7 kcal/mol, Ea = 48.3 ± 0.7 kcal/mol
2. C=CCN(C)C(C)N=N; reaction energy +18.9 ± 0.6 kcal/mol, Ea = 60.8 ± 0.7 kcal/mol
3. CC1=N[N-]C(C)[NH+](C)C1; reaction energy +35.4 ± 0.7 kcal/mol, Ea = 61.1 ± 0.6 kcal/mol
4. C/C=N\N=C(\C)CNC; reaction energy +1.3 ± 0.7 kcal/mol, Ea = 61.1 ± 0.7 kcal/mol
5. C/C=N\N=C\C.C=NC; reaction energy +22.4 ± 0.7 kcal/mol, Ea = 72.9 ± 2.1 kcal/mol

From C=C=NC(F)F.CON(C)C=O
1. C=C(N=C(F)F)OCN(C)OC; reaction energy -4.7 ± 0.8 kcal/mol, Ea = 44.5 ± 0.8 kcal/mol
2. C=C(N=C(F)F)C(O)N(C)OC; reaction energy -12.7 ± 0.8 kcal/mol, Ea = 54.2 ± 0.8 kcal/mol

From C=N/C(SC)=C(\C)O
1. C=[S+]/C([N-]C)=C(/C)O; reaction energy +52.6 ± 2.1 kcal/mol, Ea = 54.7 ± 2.1 kcal/mol
2. CC/N=C(\S)C(C)=O; reaction energy -12.9 ± 0.6 kcal/mol, Ea = 59.6 ± 2.1 kcal/mol
3. C=NC(SC)C(C)=O; reaction energy +0.5 ± 0.6 kcal/mol, Ea = 63.4 ± 0.6 kcal/mol
4. C.C=NC(=S)C(C)=O; reaction energy +12.7 ± 0.6 kcal/mol, Ea = 64.7 ± 0.6 kcal/mol
5. CSC1=NCCC1O; reaction energy -12.4 ± 0.6 kcal/mol, Ea = 83.1 ± 0.6 kcal/mol
6. C/C(O)=C1\NCCS1; reaction energy -8.2 ± 0.6 kcal/mol, Ea = 94.5 ± 0.6 kcal/mol
7. C=N[C-]([S+]=C)C(C)O; reaction energy +44.2 ± 0.6 kcal/mol, Ea = 94.8 ± 2.1 kcal/mol

From CO/C=C(\C)Br
1. Br.C=C=COC; reaction energy +33.7 ± 0.5 kcal/mol, Ea = 72.7 ± 0.4 kcal/mol
2. Br.CC#COC; reaction energy +39.4 ± 0.4 kcal/mol, Ea = 74.2 ± 0.5 kcal/mol
3. CC(C)(Br)C=O; reaction energy -22.9 ± 0.4 kcal/mol, Ea = 74.7 ± 0.4 kcal/mol
4. C=[O+][CH-]C(C)Br; reaction energy +44.8 ± 0.5 kcal/mol, Ea = 83.4 ± 2.0 kcal/mol

From CNS[C@H]1C(=C=S)[C@H]1C
1. C=CC(C#CS)SNC; reaction energy +3.2 ± 0.6 kcal/mol, Ea = 40.7 ± 0.6 kcal/mol
2. C/C=C1\C(=S)C1SNC; reaction energy +6.2 ± 0.7 kcal/mol, Ea = 43.8 ± 2.1 kcal/mol
3. C/N=[S+]\[C@H]1/C(=C/[S-])[C@H]1C; reaction energy +33.3 ± 2.1 kcal/mol, Ea = 47.9 ± 0.6 kcal/mol
4. C[C@@H]1C2=C(S)CNS[C@@H]21; reaction energy -11.7 ± 0.6 kcal/mol, Ea = 70.0 ± 0.6 kcal/mol

From CB1CCC1.FCCCF
1. CCCB(C)C(F)CCF; reaction energy -28.0 ± 0.7 kcal/mol, Ea = 33.9 ± 0.7 kcal/mol
2. CCCCF.FB1CCC1; reaction energy -43.0 ± 0.7 kcal/mol, Ea = 65.0 ± 0.7 kcal/mol

From NC1=CSC1
1. C=C(N)C=S; reaction energy -9.1 ± 0.4 kcal/mol, Ea = 27.5 ± 0.4 kcal/mol
2. N=C1CSC1; reaction energy -5.1 ± 0.4 kcal/mol, Ea = 72.1 ± 0.4 kcal/mol
3. CSC=C=N; reaction energy +6.2 ± 0.4 kcal/mol, Ea = 98.3 ± 0.4 kcal/mol

From CNC1=CC1SC
1. C=S.CNC1=CC1; reaction energy +29.5 ± 0.5 kcal/mol, Ea = 35.4 ± 0.5 kcal/mol
2. C=S.CNC1C=C1; reaction energy +35.2 ± 0.5 kcal/mol, Ea = 50.4 ± 0.5 kcal/mol
3. C/N=C\C=C/SC; reaction energy -31.3 ± 0.5 kcal/mol, Ea = 73.5 ± 0.5 kcal/mol

From C/C=C/SNC.C1CSOCO1
1. CNS[C@H]1CCSOCO[C@@H]1C; reaction energy -21.6 ± 0.8 kcal/mol, Ea = 80.4 ± 0.8 kcal/mol

From C1CC12ONS2.OC1=CCC=C1
1. OC1=CCC[C@H]1[C@@H]1C[C@]12ONS2; reaction energy -23.5 ± 0.8 kcal/mol, Ea = 52.6 ± 0.8 kcal/mol